Lowest calculated barriers found (gas phase, electronic energies; reactants and products apart; closed-shell steps only)

reactant: C#CNOC#C.FC1=CCOC1
product: C#CONC(=C)C1(F)C=COC1
barrier: 36.1 ± 0.9 kcal/mol
reaction energy: -58.1 ± 0.9 kcal/mol

reactant: CC=C=C(C=O)C(C)=N
product: CC#C/C(=C\O)C(C)=N
barrier: 40.7 ± 0.7 kcal/mol
reaction energy: +3.1 ± 0.7 kcal/mol

reactant: CC=C=C(C=O)C(C)=N
product: C/C=C\C1=C(C)NC1=O
barrier: 98.7 ± 0.7 kcal/mol
reaction energy: -6.8 ± 0.7 kcal/mol

reactant: CC=C=C(C=O)C(C)=N
product: CC1=NC(C)C=C1C=O
barrier: 100.4 ± 0.7 kcal/mol
reaction energy: -29.1 ± 0.6 kcal/mol

reactant: CC=C=C(C=O)C(C)=N
product: C.CC=C=C(C#N)C=O
barrier: 104.8 ± 0.7 kcal/mol
reaction energy: +9.9 ± 0.6 kcal/mol

reactant: CC(C)=[N+]1CC(C)(N)[B-]1(C)C
product: C[C-](C)[N+]1=CC(C)([NH3+])[B-]1(C)C
barrier: 83.8 ± 0.8 kcal/mol
reaction energy: +38.6 ± 0.8 kcal/mol

reactant: C=C=C(N)C(C)C(=C)C
product: C=CC(=N)C(C)C(=C)C
barrier: 54.4 ± 0.6 kcal/mol
reaction energy: -16.2 ± 0.6 kcal/mol

reactant: C=C=C(N)C(C)C(=C)C
product: C=C/C(N)=C(\C)C(=C)C
barrier: 60.5 ± 0.6 kcal/mol
reaction energy: -16.2 ± 0.7 kcal/mol

reactant: C=C=C(N)C(C)C(=C)C
product: C#C[C@]1(N)[C@@H](C)C1(C)C
barrier: 62.1 ± 0.7 kcal/mol
reaction energy: +8.8 ± 0.6 kcal/mol

reactant: C=C=C(N)C(C)C(=C)C
product: C=C(C)C(C)C1=C(C)N1
barrier: 67.1 ± 0.7 kcal/mol
reaction energy: +34.4 ± 0.6 kcal/mol

reactant: C=C=C(N)C(C)C(=C)C
product: C=C1C[C@H](C)[C@H](C)C1=N
barrier: 69.0 ± 2.1 kcal/mol
reaction energy: -34.0 ± 0.6 kcal/mol

reactant: C=C=C(N)C(C)C(=C)C
product: C=C1CCC=C(N)C1C
barrier: 71.5 ± 0.7 kcal/mol
reaction energy: -33.0 ± 0.6 kcal/mol

reactant: CCC1=C(C)CNC1=S
product: CCC1=C(C)CN=C1S
barrier: 42.1 ± 0.6 kcal/mol
reaction energy: +11.8 ± 0.6 kcal/mol

reactant: CCC1=C(C)CNC1=S
product: CCC1=C([S-])[NH+]=CC1C
barrier: 47.1 ± 0.6 kcal/mol
reaction energy: +33.4 ± 0.6 kcal/mol

reactant: CCC1=C(C)CNC1=S
product: CCc1c(C)c[nH]c1S
barrier: 74.7 ± 0.6 kcal/mol
reaction energy: +3.0 ± 0.6 kcal/mol

reactant: CCC1=C(C)CNC1=S
product: C=C(C)/C(CC)=C1\NS1
barrier: 78.0 ± 2.1 kcal/mol
reaction energy: +57.9 ± 0.6 kcal/mol

reactant: CCC1=C(C)CNC1=S
product: C.C=C1CNC(=S)C1=C
barrier: 84.3 ± 2.1 kcal/mol
reaction energy: +27.5 ± 0.6 kcal/mol

reactant: CCC1=C(C)CNC1=S
product: CC/C(C=S)=C(\C)C=N
barrier: 108.3 ± 0.7 kcal/mol
reaction energy: +32.1 ± 0.6 kcal/mol

reactant: C=CC1CNO1.COCN
product: COCNCCC1CNO1
barrier: 49.5 ± 0.7 kcal/mol
reaction energy: -18.0 ± 0.7 kcal/mol

reactant: C=CC1CNO1.COCN
product: COCN[C@H](C)[C@H]1CNO1
barrier: 52.0 ± 0.7 kcal/mol
reaction energy: -20.5 ± 0.7 kcal/mol